Calculated relative energies of isomers, kcal/mol (gas phase, no zero-point energy; best shapes found)

| isomer | energy |
|---|---|
| C=C(O)/C(F)=C/F | 0.0 |
| OC1(F)CC=C1F | 0.2 ± 0.5 |
| CC(F)C(F)=C=O | 3.5 ± 0.5 |
| OC1=C(F)C(F)C1 | 3.8 ± 0.5 |

| isomer | energy |
|---|---|
| C=CC(=C)C(C)=C=O | 0.0 |
| C=CC(=C)C#COC | 40.2 ± 0.3 |
| C=CC(C)=C=C1CO1 | 44.9 ± 0.3 |
| COC#CC1=CCC1 | 48.9 ± 0.3 |

| isomer | energy |
|---|---|
| CC1=C(F)P(C#N)NCC1N | 0.0 |
| C[C@@]12N[C@@H]1CNP(C#N)[C@H]2F | 14.1 ± 0.8 |
| CNP(C#N)/C(F)=C(/C)C=N | 15.1 ± 0.8 |
| CC(/C(F)=P\C#N)=C(\N)CN | 16.8 ± 0.8 |

| isomer | energy |
|---|---|
| CC/C(=C/N)C(C)C(N)=O | 0.0 |
| CC/C(=C/N)CC(=N)OC | 23.0 ± 0.7 |
| CCC(=C/N)/C=C(/N)OC | 36.0 ± 0.7 |

| isomer | energy |
|---|---|
| CC=C=C(O)C=S | 0.0 |
| C/C=C1\C(=O)C1S | 16.0 ± 0.5 |
| C=CC1=C(O)C1S | 24.4 ± 0.5 |
| O/C(=C/S)C1=CC1 | 25.7 ± 0.5 |
| CCC1=C([O-])C=[S+]1 | 27.7 ± 2.1 |

| isomer | energy |
|---|---|
| CCC1=C(C)C1SC(=O)F | 0.0 |
| C/C=C1/[C@@H]2S[C@@H](F)O[C@]12C | 9.0 ± 0.7 |
| C=CC1=C(C)[C@H]1S[C@H](O)F | 24.4 ± 0.7 |
| C=C1/C(=C\C)[C@@H]1S[C@H](O)F | 27.4 ± 0.7 |
| C=CC1=C[C@]1(C)O[C@H](F)S | 34.4 ± 0.7 |

| isomer | energy |
|---|---|
| C1=CC=NCC=C1 | 0.0 |
| C=C1C=CN2CC12 | 18.4 ± 0.5 |
| C1=NCC2CC2=C1 | 33.3 ± 0.5 |
| C1=CC2=CC2CN1 | 42.4 ± 0.5 |
| C1=CC2=C(CN1)C2 | 48.7 ± 0.5 |
| C=N/C=C\C1=CC1 | 54.4 ± 0.5 |

| isomer | energy |
|---|---|
| C=N[Si](C)(O)C(=C)C | 0.0 |
| C=N[Si](C)(C)C(C)=O | 26.6 ± 0.6 |
| C=C(O)C/[Si](C)=N\C | 57.6 ± 0.6 |
| C=N[Si@@]1(C)C[C@]1(C)O | 57.9 ± 0.6 |

| isomer | energy |
|---|---|
| ClC1=NOCC1 | 0.0 |
| C/C=C(/Cl)N=O | 20.6 ± 0.4 |
| C=CC(Cl)N=O | 26.9 ± 0.4 |
| ClC1=CC[OH+][N-]1 | 58.1 ± 0.4 |

| isomer | energy |
|---|---|
| CC1(F)SCOC1=O | 0.0 |
| O=CC1(F)COCS1 | 22.8 ± 0.6 |
| COCSC(F)=C=O | 53.8 ± 0.6 |